Isomers by computed energy, kcal/mol (gas phase, electronic energies; best shapes found; ±0.8 kcal/mol)

isomer,energy
CN1NCNCON1C,0.0
C=NN(C)N(C)OCN,2.1
C=NCNN(C)N(C)O,10.9

---

isomer,energy
C=C(C)C(CC(N)=O)P1CO1,0.0
C=C1NC(C)(CP2CO2)CO1,18.9
C=C(N)OC/C(C)=C\P1CO1,31.5
C=C(N)OCC(C)/C=P\C=O,33.9